Lowest calculated barriers found (gas phase, electronic energies; relative to separate molecules; closed-shell steps only; machine-learned potential)

CC(S)OCCl.S=NCCS
1. CC(OCCl)SSNCCS; barrier 24.5 ± 2.1 kcal/mol, ΔE -42.7 ± 2.1 kcal/mol  (addition)
C=CC1=C(P)NCC1
1. C/C=C1/CCNC1=P; barrier 27.4 ± 0.6 kcal/mol, ΔE -6.5 ± 0.6 kcal/mol  ([1,5] hydrogen shift)
2. PC12CC=C1CCN2; barrier 48.4 ± 0.6 kcal/mol, ΔE 27.4 ± 0.6 kcal/mol  (ring closure (ring of 4))
3. C=C[C-]1CC[NH2+]C1=P; barrier 48.5 ± 0.6 kcal/mol, ΔE 30.3 ± 0.6 kcal/mol  ([1,3] hydrogen shift)
4. C=CC1CCNC1=P; barrier 55.6 ± 0.6 kcal/mol, ΔE -1.4 ± 0.6 kcal/mol
5. C=CC(C=C)C(=N)P; barrier 80.6 ± 0.6 kcal/mol, ΔE 17.7 ± 0.6 kcal/mol
C=NC1NN1C.O=C1NCC1Cl
1. C=N[C@H]1N(C)N1C(=O)[C@@H](Cl)CN; barrier 46.8 ± 0.8 kcal/mol, ΔE -17.6 ± 0.8 kcal/mol
2. CN1N/C1=N\C[C@]1(O)NC[C@@H]1Cl; barrier 59.4 ± 0.8 kcal/mol, ΔE -3.6 ± 0.8 kcal/mol  (addition)